Easiest reactions found, calculated (gas phase, electronic energies; products apart; ±0.8 kcal/mol)

Start: C[C@H]1OC[C@](C)(CO)[C@]1(C)F

| product | barrier (kcal/mol) | reaction energy (kcal/mol) |
|---|---|---|
| CC1=C(C)C(C)(CO)CO1.F | 54.0 | 9.0 |
| C=C1[C@@H](C)OC[C@]1(C)CO.F | 54.2 | 15.9 |
| C[C@H]1OC[C@@](F)(CO)C1(C)C | 65.6 | -0.9 |
| C=CC(C)(F)C(C)(CO)CO | 70.6 | 15.2 |